Addition, calculated reaction energy and barrier (electronic energies, gas phase; relative to separate molecules; closed-shell steps only)

reaction energy, barrier in kcal/mol
CBC.CC(=O)CCBr>>CB(C)OC(C)CCBr  -51.7 ± 0.6  4.8 ± 0.6
C=CCCBr.C=P>>C=PC(C)CCBr  -28.8 ± 0.5  31.1 ± 0.5
C=P.OB(O)CBr>>CPOB(O)CBr  -32.8 ± 0.5  34.7 ± 0.5
C#CCCBr.C1=CCC=C1>>BrCC/C=C/C1C=CC=C1  -36.2 ± 0.7  36.2 ± 0.7
C=CC(P)C#N.NC1=NC1Cl>>N#C/C(P)=C\CN1[C@@H](N)[C@@H]1Cl  -16.6 ± 0.8  39.9 ± 0.8
C#N.C=CCCBr>>C=NC/C=C/CBr  -1.6 ± 0.5  43.9 ± 0.5
C=P.CC(=O)NCBr>>C=POC(C)NCBr  -12.5 ± 0.6  45.1 ± 0.6
C=C/C=C/OC.O=CCBr>>C=C=CC(OC)OCCBr  +5.5 ± 0.7  48.0 ± 0.7
C=P.CBr>>CPCBr  -29.2 ± 0.3  49.4 ± 2.0
C=C/C=C/OC.FCBr>>C/C=C\[C@@H](OC)[C@@H](F)Br  -20.3 ± 0.6  51.9 ± 0.6
C=CC=C.OB(O)CBr>>C=CC(C)OB(O)CBr  -8.9 ± 0.6  53.0 ± 0.6
C1=CCC=C1.CCBr>>C[C@@H](Br)[C@H]1C=CCC1  -21.0 ± 0.6  53.3 ± 0.6
C=CO.COc1ccc(CBr)cc1>>CO[C@]1(/C=C\O)C=C[C@H](CBr)C=C1  +10.1 ± 0.9  58.7 ± 0.9
C=COC.NCCBr>>COCCNCCBr  -13.5 ± 0.6  59.8 ± 0.6
CC(=O)O.Nc1ccc(CBr)cc1>>C=C(O)OC1(N)C=CC(CBr)=CC1  +44.7 ± 0.9  59.8 ± 1.0
BrCC1CO1.c1cc[nH]c1>>Br[C@H]([C@@H]1C=CCN1)[C@H]1CO1  +2.9 ± 0.7  61.6 ± 0.7
C#CCCBr.c1ccoc1>>C#CC[C@@H](Br)[C@@H]1C=CCO1  -4.8 ± 0.7  64.9 ± 0.7
C#[N+][O-].CS(=O)CBr>>C=[N+]([O-])O[S+]([CH2-])CBr  +35.1 ± 0.6  66.4 ± 0.6
N#CCBr.Oc1ccccc1>>O[C@@H]1C=CC=C[C@H]1N=C=CBr  +43.5 ± 0.8  68.9 ± 0.8
CCO.CS(=O)(=O)CBr>>CS(=O)(O)(CBr)CCO  +55.5 ± 0.6  80.2 ± 0.6
C=CC(=C)C.CSCBr>>C=C[C@@H](C)C[C@H](Br)SC  -20.1 ± 0.6  82.1 ± 0.7
C=CO.CN(C)CBr>>C[C@@H](O)[C@@H](Br)N(C)C  -25.5 ± 0.6  82.2 ± 0.6
COCCBr.O=CO>>OC(O)COCCBr  -3.1 ± 0.6  83.2 ± 0.6
C#N.CSCBr>>CSC(Br)C=N  -8.9 ± 0.4  87.4 ± 0.5
C=CCCBr.CS>>CC(CS)CCBr  -24.9 ± 0.5  87.9 ± 0.6